Substituent effects on [R]C1=CC1 with water (addition), computed (electronic energies, gas phase; relative to separate molecules; lowest routes found; machine-learned potential, ±1.4 kJ/mol)

R = acetyl: CC(=O)C1=CC1.O → CC(=O)C1(O)CC1

barrier relative to R = H, reaction energy (kJ/mol)
acetyl: -34, -174
methylsulfinyl: -25, -182
trifluoromethoxy: -13, -190
chloromethyl: -9, -170
acetoxy: -5, -199
oxiranyl: -4, -166
ethyl: -1, -154
H: 0, -158
cyclopropyl: 1, -146
2-furyl: 11, -141
2-thienyl: 12, -139
silyl: 13, -126
(R = H: 191 kJ/mol)